[1,2] hydrogen shift, calculated (electronic energies, gas phase; closed-shell steps only)

barrier, reaction energy in eV
- CCCC(C)/C(N)=N/O → CCCC(C)/C(N)=[NH+]/[O-]: 2.33 ± 0.03, 0.53 ± 0.03
- C1=COPO1 → [C]1COPO1: 2.69 ± 0.02, 1.79 ± 0.02
- C=NC(CC)CCC → C=[NH+][C-](CC)CCC: 3.09 ± 0.02, 1.34 ± 0.02
- C=CC(=O)C(C)(C)CN=C → [CH]NCC(C)(C)C(=O)C=C: 3.62 ± 0.03, 1.47 ± 0.03
- CCC1=NCNS1 → CCC1=[NH+][CH-]NS1: 3.50 ± 0.03, 2.10 ± 0.02
- C=C[SiH](N)NN → C=C[Si-](N)[NH2+]N: 3.14 ± 0.02, 1.54 ± 0.02
- CC1=C[C]OC1=S → CC1=C=COC1=S: 3.56 ± 0.09, 0.39 ± 0.09
- C/C(N)=C(/C)C#CN → CC(=[NH2+])C(C)=C=C[NH-]: 3.02 ± 0.02, 1.18 ± 0.02
- CN(N)C[Si](C)(C)CBr → C[NH+](N)[CH-][Si](C)(C)CBr: 3.16 ± 0.03, 1.85 ± 0.03
- N=CC(C#CO)CNC#CN → N=CC(C#CO)C/N=C\[C]N: 2.98 ± 0.03, 0.31 ± 0.03
- CO/C(Br)=C/NO → COC(Br)[C]NO: 2.65 ± 0.02, 0.86 ± 0.02
- CCSC1=CNO1 → CCSC1[C]NO1: 2.68 ± 0.02, 1.29 ± 0.02